Calculated reactions, lowest barriers found (electronic energies, gas phase; reactants and products apart; closed-shell steps only; from a machine-learned potential)

reaction, reaction energy, barrier (kcal/mol)
C/C=C(/Cl)N1NS1>>C/C=C(/Cl)N=S=N  -31.6 ± 0.5  21.2 ± 0.6
C/C=C(/Cl)N1NS1>>C/C=C(Cl)\N=[NH+]/[S-]  -19.1 ± 0.5  25.1 ± 2.1
C=C1CC(CC#N)OC1=C>>C=C(C/C=C\C#N)C(C)=O  -2.9 ± 0.7  58.0 ± 0.7
C=C1CC(CC#N)OC1=C>>C=C=N.C=c1ccoc1=C  +45.6 ± 0.7  67.7 ± 0.7
C=C1CC(CC#N)OC1=C>>C1N=C2CC3=C1CC(C2)O3  +63.7 ± 0.7  76.3 ± 0.7
C=C1CC(CC#N)OC1=C>>C1C2=NCC3=C1CC(C2)O3  +69.1 ± 0.7  83.3 ± 0.8
C=NC/C=C/N.CP1[C@H](N)[C@H]1Cl>>C=NCC[C@H](N)N[C@@H]1[C@@H](Cl)P1C  -19.1 ± 0.8  51.2 ± 0.8